[1,2] shift of a group, calculated barrier (electronic energies, gas phase; closed-shell steps only)

(barrier; kJ/mol)
CB1CCC1=O | C[B-]1(C#[O+])CC1 | 7 ± 2
C=CC([O-])(CC#N)CCOC | [CH2-]C(CC#N)C(=O)CCOC | 109 ± 3
CNC(Cl)N=O | CN/C=[N+](/[O-])Cl | 126 ± 2
CO[C@@H](C)[C@@]1(C)C[C@@]1(C)N=O | CO[C@@H](C)[C@@]1(C)CC(C)=[N+]1[O-] | 127 ± 3
CCPC(Cl)SC(=O)CC | CCC(=O)SC=[PH](Cl)CC | 188 ± 3
O=C1NC(=S)P(CF)C1(Cl)Br | C=P1(F)C(=S)NC(=O)C1(Cl)Br | 252 ± 3
C[C@@H]1CO[C@@H](ON)CS1 | C[C@@H]1CO[C@@H]([NH2+][O-])CS1 | 266 ± 9
C=C=NC#CC#N | [C-]#[N+]C#CN=C=C | 276 ± 2
CC[C@@H](C)C[C@@](N)(P)[SiH2]S | CCC(C)CC([SiH2]S)=[PH2]N | 276 ± 3
CC1=C(N)C1=S | CC1=C(N)S[C]1 | 296 ± 3